Calculated reactions and barriers (electronic energies, gas phase; reactants and products apart; closed-shell steps only; machine-learned potential)

reactant: CN(C)[CH:3]=[CH2:2].CSC(=O)C[CH2:1]F
product: CSC(=O)C[C@@H:1](F)[C@@H:3](N(C)C)[CH3:2]
bonds: broken C1–H4; formed C1–C3, H4–C2
barrier: 66.4 ± 0.8 kcal/mol
reaction energy: -21.2 ± 0.8 kcal/mol

* * *

reactant: C[S:2][C:1](=O)CCF.F[B:3](F)[F:4]
product: C[S:2][B:3](F)F.O=[C:1](CCF)[F:4]
bonds: broken C1–S2, B3–F4; formed C1–F4, S2–B3
barrier: 35.0 ± 0.8 kcal/mol
reaction energy: 33.6 ± 0.8 kcal/mol

reactant: CSC(=O)[CH2:1]CF.F[B:2](F)[F:3]
product: CSC(=O)[CH:1](CF)[B:2](F)F.[FH:3]
bonds: broken C1–H4, B2–F3; formed C1–B2, H4–F3
barrier: 65.6 ± 0.8 kcal/mol
reaction energy: 33.7 ± 0.8 kcal/mol

reactant: CS[C:1](C[CH2:3]F)=[O:2].F[B:4](F)F
product: CS[C@:1]1([OH+:2][B-:4](F)(F)F)C[C@@H:3]1F
bonds: broken C3–H5; formed C1–C3, O2–H5, O2–B4
barrier: 87.3 ± 2.1 kcal/mol
reaction energy: 22.5 ± 0.8 kcal/mol

* * *

reactant: CC(C)(C)C[C:1](=O)[S:2]C.O[NH2:3]
product: CC(C)(C)C[C:1](=O)[NH:3]O.C[SH:2]
bonds: broken C1–S2, N3–H4; formed C1–N3, S2–H4
barrier: 31.5 ± 0.8 kcal/mol
reaction energy: -1.5 ± 0.8 kcal/mol